Computed reactions and their energies (gas phase, no zero-point energy; relative to separate molecules; closed-shell steps only; machine-learned potential)

{"reactant": "C/C=C/c1ccc([N+](=O)[O-])cc1.O=[N+]([O-])O", "reactions_kj_mol": [{"product": "C/C=C/C1=CC=C([N+](=O)[O-])[C@H]2ON(O)O[C@@H]12", "reaction_energy": 93, "error": 5, "type": "[3+2] cycloaddition"}]}


{"reactant": "C=C(C)c1cccs1.C=[N+](C)[O-]", "reactions_kj_mol": [{"product": "CN1CCC(C)(c2cccs2)O1", "reaction_energy": -119, "error": 4, "type": "[3+2] cycloaddition"}, {"product": "CN1CC(C)(c2cccs2)CO1", "reaction_energy": -110, "error": 4, "type": "[3+2] cycloaddition"}, {"product": "C/C(CCN(C)[O-])=C1\\C=CC=[S+]1", "reaction_energy": 28, "error": 9, "type": "addition"}, {"product": "C=C(C)C1=C[C@H]2CN(C)O[C@H]2S1", "reaction_energy": -61, "error": 4, "type": "[3+2] cycloaddition"}]}


{"reactant": "C=C(C)CCl.C=[N+](C)[O-]", "reactions_kj_mol": [{"product": "CN1CCC(C)(CCl)O1", "reaction_energy": -147, "error": 3, "type": "[3+2] cycloaddition"}, {"product": "C=C(C)CON(C)CCl", "reaction_energy": -63, "error": 3}, {"product": "C/C(=C\\Cl)C[N+](C)(C)[O-]", "reaction_energy": -10, "error": 3, "type": "addition"}, {"product": "C=C(CCl)CCN(C)O", "reaction_energy": -50, "error": 3, "type": "addition"}]}